Calculated relative energies of isomers, kcal/mol (gas phase, electronic energies; best shapes found; machine-learned potential, ±0.8 kcal/mol)

C/C=C(Br)\N=C(/C)F  0.0
C=C(F)/N=C(/Br)CC  6.3
C/C(F)=N\C1(Br)CC1  11.1

CC[N+]1=C([BH2-]O)CCC(C)C1  0.0
[BH3-]C1=[N+](CC)CC(C)COC1  44.7
BC(=C)N(CC)CC(C)CO  47.9
B[C@@H]1COC[C@@H](C)CN1CC  50.5
B[C@@H]1COC[C@H](C)CN1CC  52.4